CC(=O)/C=C/C(=O)O with 5 partners: lowest calculated barriers found (gas phase, no zero-point energy; relative to separate molecules; from a machine-learned potential, ±0.7 kcal/mol)

| partner | products | barrier (kcal/mol) | reaction energy (kcal/mol) |
|---|---|---|---|
| silane | C/C(=C/CC(=O)O)O[SiH3] | 28.7 | -40.2 |
| hydroxyborane | C/C(=C/CC(=O)O)OBO | 12.8 | -51.5 |
| ozone | CC(=O)[C@@H]1OOO[C@H]1C(=O)O | 3.4 | -49.5 |
| hydrogen sulfide | C/C(O)=C/C(S)C(=O)O | 22.8 | -8.8 |
| hydrazine | CC(O)(/C=C/C(=O)O)NN | 30.2 | -13.4 |